[R]CO[SiH3] (loss of fluoromethane): computed barriers against R (electronic energies, gas phase; products apart; closed-shell steps only; lowest routes found; from a machine-learned potential, ±1.8 kJ/mol)

R = fluoro: FCO[SiH3] → CF.O=[SiH2]

R,barrier relative to R = H / kJ/mol,reaction energy / kJ/mol
4-chlorophenyl,-51,95
phenoxy,-35,132
4-pyridyl,-26,94
methyl,-12,102
fluoromethyl,-8,93
H,0,80
tert-butyl,5,104
fluoro,14,134
(R = H: 379 kJ/mol)